Isomers by computed energy, kJ/mol (gas phase, no zero-point energy; best shapes found; from a machine-learned potential)

| isomer | energy |
|---|---|
| C=CC1(N(C)C)CC(Cl)=NO1 | 0 |
| C=C(C1CC(Cl)=NO1)N(C)C | 4 ± 3 |
| CN(C)C1=CCC(Cl)(N=O)C1 | 24 ± 3 |
| CN(C)[C@]12C=C[C@](Cl)(C1)NO2 | 29 ± 3 |

| isomer | energy |
|---|---|
| C=C(C)C(=N)C(=C)SC | 0 |
| C=C(C)C1=NC1(C)SC | 73 ± 3 |
| C/[S+]=C1/CCC(C)=C1[NH-] | 77 ± 9 |

| isomer | energy |
|---|---|
| C=C([SiH3])C=O | 0 |
| C=C=CO[SiH3] | 20 ± 2 |
| CC(=[SiH2])C=O | 60 ± 2 |
| [SiH3]C1=COC1 | 102 ± 1 |

| isomer | energy |
|---|---|
| C=C/N=C(/Cl)C#COCC | 0 |
| CCOC#C[C@]1(Cl)[C@H]2CN21 | 141 ± 3 |
| CCOC#CC1(Cl)[C-]2C[NH+]21 | 316 ± 3 |